Computed activation energies (gas phase, electronic energies; closed-shell steps only; ±2 kJ/mol)

reactant: CN1CCC(CO)C1
product: C=C1CCN(C)C1.O
barrier: 320 kJ/mol

reactant: C=C/C(Cl)=C/NP
product: PNC1CC=C1Cl
barrier: 167 kJ/mol

reactant: C=C/C(Cl)=C/NP
product: C/C=C(\Cl)C1NP1
barrier: 299 kJ/mol

reactant: C=C/C(Cl)=C/NP
product: C=CC(Cl)/C=N/P
barrier: 306 kJ/mol